Dissociation: 12 computed examples (gas phase, electronic energies; products in contact; from a machine-learned potential)

barrier, reaction energy in kJ/mol
- O=[N+]([O-])CN[O-] → C=[NH+][O-].O=N[O-]: 3 ± 2, -122 ± 2
- CC(=O)OCN[O-] → C=[NH+][O-].CC(=O)[O-]: 7 ± 2, -160 ± 2
- C#COC(N)(O)NC → C#C[O-].C/[NH+]=C(/N)O: 8 ± 2, -33 ± 2
- CS(=O)(=O)CN[O-] → C=[NH+][O-].CS(=O)[O-]: 25 ± 2, -79 ± 2
- O=C(O)CN[O-] → C=C([O-])O.N=O: 51 ± 2, 32 ± 9
- O=CCN[O-] → C=C[O-].N=O: 60 ± 2, 28 ± 8
- CC(=O)CN[O-] → C=C(C)[O-].N=O: 61 ± 2, 40 ± 9
- O=[N+]([O-])CN[O-] → C=[N+]([O-])[O-].N=O: 63 ± 2, 39 ± 9
- C#CCN[O-] → N=O.[CH-]=C=C: 82 ± 2, 74 ± 9
- [O-]NCCl → N=O.[CH2-]Cl: 176 ± 8, 158 ± 8
- CC(=O)NCN[O-] → N=O.[CH2-]NC(C)=O: 187 ± 9, 152 ± 9
- COCN[O-] → O=[NH+]C[O-].[CH3-]: 192 ± 9, 159 ± 8